Easiest reactions found, calculated (gas phase, electronic energies; products apart; closed-shell steps only)

CO[C@@]1(C=O)C[C@H]1S

| product | reaction energy (eV) | barrier (eV) |
|---|---|---|
| COC(C=O)CC=S | -0.23 ± 0.02 | 3.10 ± 0.02 |
| COC1(C=O)C=C1.S | 1.80 ± 0.02 | 3.82 ± 0.03 |

C/C=C/NBS

| product | reaction energy (eV) | barrier (eV) |
|---|---|---|
| CC/C=[NH+]/B[S-] | 0.85 ± 0.02 | 2.11 ± 0.02 |
| C[C@@H](S)[C@@H]1BN1 | 2.13 ± 0.02 | 3.04 ± 0.02 |
| CC/C=N/BS | 0.39 ± 0.02 | 3.33 ± 0.02 |

C/C=C(/CO)CCCl

| product | reaction energy (eV) | barrier (eV) |
|---|---|---|
| C=C/C(=C\C)CO.Cl | 0.72 ± 0.02 | 2.63 ± 0.02 |
| CCC1(CCCl)CO1 | 0.38 ± 0.02 | 3.04 ± 0.02 |
| C=CC(=C)CO.CCl | 1.05 ± 0.02 | 3.32 ± 0.09 |
| C/C=C/CCCl.C=O | 0.87 ± 0.02 | 3.38 ± 0.09 |